Computed reactions, easiest found (gas phase, no zero-point energy; reactants and products apart; closed-shell steps only; from a machine-learned potential)

product, barrier, reaction energy (kcal/mol)

Start: CC(C)=NCCF
C=CN=C(C)C.F	61.5 ± 0.5	9.7 ± 0.5
C=CF.CC(C)=N	70.4 ± 0.5	18.4 ± 0.5
C=NC(=C)C.CF	83.4 ± 0.5	28.6 ± 0.5
Start: BC(C)NO.FC1(Br)OCS1
C=[O+][BH2-]C(C)NO.FC(=S)Br	41.6 ± 0.8	2.2 ± 0.8
Start: C[C@]1(Br)CC[C@@H](O)C1=N
Br.CC1=CCC(O)C1=N	45.3 ± 0.7	14.7 ± 0.7
C[C@@H]1C(=N)[C@H](O)C[C@@H]1Br	65.6 ± 0.6	1.5 ± 0.6
C[C@]1(Br)CC[C@H]2O[C@]21N	69.0 ± 0.6	9.4 ± 0.6
CC1(Br)CC=CC1=N.O	71.5 ± 0.6	10.2 ± 0.6
CC(Br)(C=N)CCC=O	89.3 ± 0.7	10.2 ± 0.6
CCC(C)(Br)C(=N)C=O	94.7 ± 0.6	8.9 ± 0.6
C=CC(C)(Br)/C(N)=C\O	94.8 ± 2.1	27.3 ± 0.6
C[C@H](Br)CC[C@@H](O)C#N	95.5 ± 0.6	3.3 ± 0.6
CC(Br)(C#N)CCCO	100.2 ± 0.6	5.8 ± 0.6